Calculated relative energies of isomers, eV (electronic energies, gas phase; best shapes found)

NC(=O)[C@@H]1CC[C@@H](CO)C1=O < NC(=O)C1CCC(CO)=C1O < N=C(O)[C@@H]1CC[C@@H](CO)C1=O < NC(=O)C(=C=O)CCCCO < NC(=O)/C=C/CC(C=O)CO
0.00, 0.42 ± 0.03, 0.71 ± 0.03, 0.92 ± 0.03, 1.17 ± 0.03

C=C1CC=C1CF < C#C/C(=C\C)CF < C=C=C(C=C)CF < C=C1/C(=C/C)C1F
0.00, 0.09 ± 0.02, 0.14 ± 0.02, 0.85 ± 0.02

CC1=C(CS/N=P\O)C1 < C=CC/C(C)=[P+](\[O-])N=S < C=C1CC1(C)P(O)#[N+][S-]
0.00, 0.17 ± 0.09, 0.30 ± 0.09

N[C@@H]1CC[C@@H](C2CCC2)C1=O < NC1CCC(C2CCC2)=C1O < CCC(C(=O)C=N)C1CCC1 < NC(C=O)C/C=C/C1CCC1
0.00, 0.40 ± 0.03, 0.64 ± 0.03, 0.94 ± 0.03

CC1=CC(F)CN=C1C < CC1=C(C)N=CC(F)C1 < C=C1NCC(F)C=C1C < CC1=C(C)NCC(F)=C1 < C[C@@H]1[C@H]2[C@H](F)C=N[C@]21C < CC1=C(C)N2CC2(F)C1 < C=N/C(C)=C(C)\C=C\F
0.00, 0.13 ± 0.03, 0.15 ± 0.03, 0.23 ± 0.03, 0.57 ± 0.03, 0.75 ± 0.03, 1.15 ± 0.03

N/C=C(\S)COC(=O)[SiH2]ON < NO[SiH2]/C(O)=C(\N)C(=S)CO < NO[SiH2][C@@]1(O)OCC(=S)[C@@H]1N < NO[SiH2]C(=O)C(N)C(=S)CO
0.00, 0.33 ± 0.03, 0.34 ± 0.03, 0.63 ± 0.03

CN(C)[C@@H]1CC[C@H](Cl)C1=O < CN(C)CCCC(Cl)=C=O < C=CC(Cl)/C(O)=C\N(C)C < CN(C)[C@@H]1C[C@@H]2[C@H](Cl)[C@@]21O
0.00, 1.13 ± 0.03, 1.17 ± 0.03, 1.73 ± 0.03

CCC1=CS[SiH2]OC1 < CC1[SiH2]OC/C1=C\S < [SiH3]OCC1=CSCC1 < C/C=C(\C=S)CO[SiH3] < C=C/C(=C\S)CO[SiH3]
0.00, 0.90 ± 0.02, 1.10 ± 0.03, 1.66 ± 0.02, 1.85 ± 0.02

CS(=O)(=O)C1CCc2ccoc21 < C#C[C@@H]1CC[C@@H](S(C)(=O)=O)C1=O < C#CC1=C(O)C(S(C)(=O)=O)CC1 < C#CC1CCC(S(C)(=O)=O)=C1O < C#CC(C)C(=O)C(=C)S(C)(=O)=O
0.00, 1.01 ± 0.04, 1.09 ± 0.04, 1.19 ± 0.04, 1.87 ± 0.04

CC1=NCC=CC1 < CC1=CC=CCN1 < CC1CC=CC=N1 < CC1C=CCN=C1 < C[C@@H]1C=C[C@@H]2CN12
0.00, 0.08 ± 0.02, 0.09 ± 0.02, 0.20 ± 0.02, 1.03 ± 0.02